Computed reactions, easiest found (gas phase, no zero-point energy; products apart)

# CCCC1N2NN12
→ CCC/C=N/N=N: activation energy 134 ± 9 kJ/mol, ΔE -177 ± 2 kJ/mol
→ CCCC1N=[NH+][N-]1: activation energy 148 ± 9 kJ/mol, ΔE -78 ± 2 kJ/mol  (ring opening)
→ CCCC=N.N#N: activation energy 278 ± 9 kJ/mol, ΔE -434 ± 2 kJ/mol  (loss of nitrogen)

# C=NOC(N)(NOC)SN
→ CN=O.CO/N=C(\N)SN: activation energy 146 ± 3 kJ/mol, ΔE 58 ± 3 kJ/mol
→ CN=O.CONC(=N)SN: activation energy 182 ± 3 kJ/mol, ΔE 93 ± 3 kJ/mol
→ C=NOC(=N)NOC.NS: activation energy 232 ± 3 kJ/mol, ΔE 67 ± 3 kJ/mol
→ CON1CNOC1(N)SN: activation energy 245 ± 3 kJ/mol, ΔE -24 ± 3 kJ/mol